Loss of ethylene, calculated barrier and reaction energy (gas phase, electronic energies; products apart; closed-shell steps only; machine-learned potential)

barrier, reaction energy in kJ/mol
C=CC(C)(N)[SiH2]C | C=C.C[SiH2]C(C)=N | 337 ± 9 | +85 ± 2
CCC(=C=O)N(O)CC | C=C.CC/C(C=O)=N/O | 218 ± 3 | +24 ± 3
CCC(S)(CC)/N=C(\N)OC | C=C.CC/C(S)=N/C(N)OC | 317 ± 3 | +157 ± 3
CCO/C(CC)=C(\C)F | C=C.CCC(=O)C(C)F | 190 ± 3 | +19 ± 3
C=CC(P)(Cl)CC | C/C=C(\P)Cl.C=C | 254 ± 2 | +101 ± 2
C=CC(S)CS | C=C.S=CCS | 237 ± 9 | +102 ± 2
CCC(C)=C=CCBr | C=C.CC#CCCBr | 245 ± 2 | +112 ± 2
C=CC(CC)(CC)N=C=O | C/C=C(\CC)N=C=O.C=C | 257 ± 3 | +98 ± 3
CCOB(CC)OC | C=C.CCB(O)OC | 298 ± 2 | +72 ± 2
CCBNC | BNC.C=C | 234 ± 1 | +141 ± 2
C=NC(=C)C(C)B(C)NCC | C=C.C=NC(=C)C(C)B(C)N | 398 ± 3 | +75 ± 3
CCC(Br)C(=O)SC | C=C.CS/C(O)=C\Br | 279 ± 2 | +209 ± 2